Calculated relative energies of isomers, kcal/mol (gas phase, no zero-point energy; best shapes found; machine-learned potential, ±0.6 kcal/mol)

| isomer | energy |
|---|---|
| CC(Cl)OC(=O)OCP(C)C | 0.0 |
| CP(C)COC(=O)OCCCl | 1.9 |
| CP(CO)CC(=O)OCCCl | 7.3 |
| CP(C)CO[C@@]1(O)O[C@H]1CCl | 37.2 |

| isomer | energy |
|---|---|
| C=CNC(C)=O | 0.0 |
| CC1(N)C=CO1 | 34.8 |
| C=C1OCC1N | 37.4 |
| CC1=NC1CO | 42.8 |
| C[C@@]12N[C@@H]1CO2 | 50.8 |

| isomer | energy |
|---|---|
| CC/P=C\C#CC(C)N | 0.0 |
| C#C/C(=P\CC)C(C)N | 0.2 |
| CC/P=C/C#CC(C)N | 0.9 |
| C#C/C(=P/CC)C(C)N | 2.1 |
| CCP12=CC1=C2C(C)N | 34.0 |

| isomer | energy |
|---|---|
| C[C@@H]1[C@@H](O)CCN1O | 0.0 |
| CC[C@H](O)[C@@H](C)N=O | 14.1 |
| CCC(O)CCN=O | 16.1 |